Computed reactions and their energies (gas phase, electronic energies; products apart; closed-shell steps only)

C=CC(C#CC)OC(=O)CCC(=O)O

| product | reaction energy (kJ/mol) |
|---|---|
| CC1=CC(OC(=O)CCC(=O)O)=CC1 | -147 ± 2 |
| C=CC(C#CC)OC(=O)CC.O=C=O | -19 ± 2 |

* * *

C=NC=C=C=C(C)C

| product | reaction energy (kJ/mol) |
|---|---|
| CC(C)=C=C1C=NC1 | -9 ± 2 |
| CC1(C)C#CC=NC1 | +53 ± 2 |
| C=NCC#CC(=C)C | -12 ± 2 |

* * *

C=CC(C=O)OC(=O)CC=O

| product | reaction energy (kJ/mol) |
|---|---|
| C=C[C@H]1OC(=O)C=CO[C@H]1O | +6 ± 2 |
| C=CC1=COC(O)(CC=O)O1 | +27 ± 2 |
| O=C/C=C/COC(=O)CC=O | -15 ± 2 |
| C=C[C@H]1O/C(=C/C=O)O[C@H]1O | +33 ± 2 |
| O=CC1=CCC(O)CC(=O)O1 | -44 ± 2 |
| C=CC(C=O)OC(=O)/C=C/O | +10 ± 2 |
| C=C/C(=C\O)OC(=O)CC=O | +28 ± 2 |

* * *

C=C(C)C(=C)/C=C/C

| product | reaction energy (kJ/mol) |
|---|---|
| C/C=C/C1=C(C)CC1 | +14 ± 1 |
| C=C/C=C(\C)C(=C)C | -13 ± 1 |
| C#CC.C=C=C(C)C | +208 ± 1 |

* * *

C=CC(CF)OC(C)=O

| product | reaction energy (kJ/mol) |
|---|---|
| CC(=O)OC/C=C/CF | +1 ± 3 |
| CC(=O)OC/C=C\CF | +7 ± 3 |
| C=C/C=C/F.CC(=O)O | +46 ± 3 |
| C=C=CCF.CC(=O)O | +107 ± 3 |
| CC(=O)O[C@H]1C[C@H]1CF | +30 ± 3 |
| C=CC(CF)OC(=C)O | +115 ± 3 |
| C=C1OCCC(CF)O1 | +72 ± 3 |

* * *

CC/N=C\C=N\N

| product | reaction energy (kJ/mol) |
|---|---|
| C/C=N/C=C\NN | +10 ± 2 |
| CC/N=C\C#N.N | -69 ± 2 |
| C=N/C=C\N(C)N | +56 ± 2 |

* * *

C=C(C=N)C(CC)(OC)ON

| product | reaction energy (kJ/mol) |
|---|---|
| CCC(OC)(ON)C1=CNC1 | +80 ± 3 |
| C=O.CC/C(ON)=C(\C)C=N | +42 ± 3 |
| C#N.C=CC(CC)(OC)ON | +53 ± 3 |

* * *

C=C(/C=C\C1CO1)c1ccco1

| product | reaction energy (kJ/mol) |
|---|---|
| OCC1=CC=C(c2ccco2)C1 | -146 ± 2 |
| C=C(C=C=CCO)c1ccco1 | -4 ± 2 |